Calculated reaction path (gas phase, no zero-point energy; from a machine-learned potential, ±0.7 kcal/mol)

N=NC1[B-]23CC[N+]12C3N → N=NC1N2CC[B-]12C=[NH2+] (ring opening)

18
reactant, positions in Å
N -1.856 2.082 0.330
N -1.219 1.881 -0.716
C -0.599 0.588 -0.923
B 0.875 0.139 -0.661
C 1.067 -1.364 -1.152
C -0.161 -1.691 -0.267
N -0.527 -0.322 0.282
C 0.861 0.261 0.878
N 0.811 1.444 1.622
H -1.824 1.235 0.932
H -1.087 0.125 -1.778
H 1.973 -1.867 -0.832
H 0.900 -1.557 -2.209
H 0.055 -2.341 0.576
H -1.021 -2.081 -0.806
H 1.308 -0.550 1.450
H 0.527 2.261 1.109
H 0.313 1.373 2.497

18
transition state, 2.0 kcal/mol above the reactant
N -1.862 2.011 0.408
N -1.265 1.843 -0.671
C -0.666 0.549 -0.931
B 0.787 0.099 -0.574
C 1.030 -1.389 -1.099
C -0.271 -1.748 -0.349
N -0.667 -0.401 0.201
C 1.015 0.377 0.906
N 0.870 1.539 1.563
H -1.829 1.131 0.960
H -1.067 0.156 -1.862
H 1.904 -1.906 -0.708
H 0.983 -1.539 -2.174
H -0.118 -2.422 0.491
H -1.080 -2.141 -0.967
H 1.399 -0.426 1.529
H 0.546 2.347 1.062
H 0.686 1.534 2.551

18
product, -8.6 kcal/mol relative to the reactant
N -1.612 2.079 0.365
N -0.967 1.830 -0.682
C -0.624 0.472 -0.927
B 0.589 -0.242 -0.070
C 0.864 -1.666 -0.738
C -0.670 -1.843 -0.559
N -0.967 -0.504 0.047
C 1.360 0.743 0.793
N 0.828 1.476 1.742
H -1.856 1.171 0.820
H -0.615 0.232 -1.986
H 1.432 -2.378 -0.144
H 1.216 -1.704 -1.768
H -0.926 -2.612 0.163
H -1.238 -2.009 -1.476
H 2.411 0.956 0.615
H -0.146 1.363 1.977
H 1.316 2.249 2.160

Bond lengths, start to saddle to product (Å; atoms in order): N7-C8 1.62, 1.98, 2.74